Easiest reactions found, calculated (gas phase, electronic energies; products apart; closed-shell steps only; from a machine-learned potential, ±0.6 kcal/mol)

reaction, barrier, reaction energy (kcal/mol)
CCCC(=N)C(C)C >> CCCC(N)=C(C)C  70.3  3.3
CCCC(=N)C(C)C >> CCC.CCCC#N  98.8  5.2
CCCC(=N)C(C)C >> CC(C)C#N.CCC  99.4  4.7